Isomers, calculated energies in kJ/mol (electronic energies, gas phase; best shapes found; ±2 kJ/mol)

| isomer | energy |
|---|---|
| C=N/C(C)=N\N(C)O | 0 |
| C=N/C(C)=N/N(C)O | 4 |
| CC1=NCN1N(C)O | 30 |

---

| isomer | energy |
|---|---|
| CP(C)C[S+](O)O[BH2-]Cl | 0 |
| [BH3-][O+]=S(=O)(Cl)CP(C)C | 186 |
| CP(C)CS1(O)(Cl)=[O+][BH2-]1 | 315 |
| [BH3-][O+]=S(O)(Cl)=CP(C)C | 352 |

---

| isomer | energy |
|---|---|
| C=CC(C)(C#N)C=S | 0 |
| C/C(C=S)=C\C=C=N | 39 |
| C/C(C=S)=C/C=C=N | 48 |
| CC1(C=S)C=CC1=N | 75 |
| CC1=CSC1C=C=N | 81 |
| CC1=CC=C1NC=S | 182 |

---

| isomer | energy |
|---|---|
| CC1=NC(C)(F)OC1 | 0 |
| C=C1COC(C)(F)N1 | 31 |
| CC(=O)/N=C(/C)CF | 37 |
| C/C(F)=N/C(C)C=O | 51 |
| C=C(CO)/N=C(/C)F | 91 |